Calculated reactions (electronic energies, gas phase)

Reactions of O=C=C1[C@@H](F)[C@@H]2N=N[C@H]12
  N#N.O=C=C1C=CC1F   barrier 24.4 ± 2.1 kcal/mol  (retro-[2+2] cycloaddition)
  O=C1[C@@H]2[C@@H](F)C3=NN1[C@@H]32   barrier 103.1 ± 0.7 kcal/mol
Reactions of FCN1C[C@@H]2C[C@@H]21
  C=CC/C=N/CF   barrier 38.4 ± 2.1 kcal/mol
  C=CC/C=N\CF   barrier 58.4 ± 2.1 kcal/mol
  FCNCC1C=C1   barrier 68.5 ± 0.6 kcal/mol
Reactions of COC1=C(OC=N)N1C
  C/N=C(/[C]OC)OC=N   barrier 7.3 ± 0.7 kcal/mol  (ring opening)